Computed reactions, easiest found (gas phase, electronic energies; reactants and products apart)

# O=C(Br)[C@]1(F)[C@H]2CO[C@H]21

| product | barrier (kcal/mol) | reaction energy (kcal/mol) |
|---|---|---|
| O/C(Br)=C(/F)C1=COC1 | 49.7 ± 0.6 | 5.9 ± 0.6 |
| O=C[C@@H]1C[C@@]1(F)C(=O)Br | 51.5 ± 0.7 | -28.0 ± 0.6 |
| C=O.O=C(Br)C1(F)C=C1 | 69.0 ± 0.7 | 22.2 ± 0.6 |


# C=CN(CC)/C(Cl)=N\C

| product | barrier (kcal/mol) | reaction energy (kcal/mol) |
|---|---|---|
| C/C=N/C(Cl)=N\C.C=C | 53.1 ± 0.6 | 16.0 ± 0.6 |
| C=C/N=C(\Cl)N=C.CC | 68.9 ± 2.1 | 14.4 ± 0.6 |


# CN(C)[SiH2]Cl.Nc1ccccc1

| product | barrier (kcal/mol) | reaction energy (kcal/mol) |
|---|---|---|
| CN(C)[Si@H](Cl)[C@@H]1C=C[C@@H](N)C=C1 | 43.2 ± 0.8 | 6.6 ± 0.8 |
| CN(C)[Si@H](Cl)[C@@H]1C=CCC(N)=C1 | 44.4 ± 0.9 | 0.8 ± 0.8 |
| CN(C)[SiH](Cl)C1(N)C=CCC=C1 | 44.9 ± 0.8 | 8.7 ± 0.8 |


# CC(C)[SiH2]Cl.CO

| product | barrier (kcal/mol) | reaction energy (kcal/mol) |
|---|---|---|
| CO[SiH](Cl)C(C)C.[H][H] | 28.4 ± 0.5 | -23.2 ± 0.5 |
| C.CC(C)[SiH](O)Cl | 67.1 ± 0.5 | -51.7 ± 0.5 |
| CC(C)[SiH](Cl)CO.[H][H] | 71.9 ± 0.5 | 6.0 ± 0.5 |


# C#CC[SiH2]Cl.Nc1ccccc1

| product | barrier (kcal/mol) | reaction energy (kcal/mol) |
|---|---|---|
| NC1=C[C@H]2C=C[C@@H]1C(C[SiH2]Cl)=C2 | 40.0 ± 0.9 | -4.9 ± 0.9 |
| NC1=C[C@H]2C=C[C@@H]1C=C2C[SiH2]Cl | 41.1 ± 0.8 | -5.1 ± 0.8 |
| C#CC[SiH](Cl)C1(N)C=CCC=C1 | 44.2 ± 0.8 | 8.9 ± 0.9 |
| C#CC[Si@H](Cl)[C@@H]1C=CCC=C1N | 46.0 ± 0.8 | -1.0 ± 0.8 |
| C#CC[Si@H](Cl)[C@H]1C=CCC(N)=C1 | 46.3 ± 0.9 | -0.1 ± 0.8 |


# CC/C(O)=C(\S)C(C)C

| product | barrier (kcal/mol) | reaction energy (kcal/mol) |
|---|---|---|
| CC[C@]1(O)S[C@H]1C(C)C | 41.6 ± 0.6 | -4.2 ± 0.6 |
| C.C/C=C(\S)C(=O)CC | 60.6 ± 0.6 | 4.1 ± 0.6 |
| C.C=C(O)C(=S)C(C)C | 69.1 ± 0.7 | 10.8 ± 0.6 |
| CCC.CCC([O-])=C=[SH+] | 79.9 ± 0.6 | 57.4 ± 0.6 |
| CC=C=C(S)C(C)C.O | 86.8 ± 0.7 | 27.0 ± 0.6 |
| CCC(O)=C=C(C)C.S | 87.8 ± 0.6 | 32.2 ± 0.6 |
| CC.CC(C)C(S)=C=O | 89.8 ± 0.6 | 23.0 ± 0.6 |


# C=CO.[SiH3][SiH2]Cl

| product | barrier (kcal/mol) | reaction energy (kcal/mol) |
|---|---|---|
| C=CO[SiH2][SiH3].Cl | 19.6 ± 0.4 | 4.1 ± 0.4 |
| OCC[SiH]([SiH3])Cl | 41.0 ± 0.4 | -30.1 ± 0.4 |
| C=CO[SiH]([SiH3])Cl.[H][H] | 42.3 ± 0.4 | -18.6 ± 0.4 |
| OCC[SiH2][SiH2]Cl | 45.6 ± 0.4 | -29.3 ± 0.4 |
| C=C[SiH2]Cl.O[SiH3] | 50.8 ± 0.4 | -35.8 ± 0.4 |


# C#N.NC[SiH2]Cl

| product | barrier (kcal/mol) | reaction energy (kcal/mol) |
|---|---|---|
| NC[SiH2]/N=C\Cl | 39.4 ± 0.4 | 8.3 ± 0.4 |
| C=N[SiH](Cl)CN | 41.9 ± 0.5 | -25.1 ± 0.4 |
| N=CNC[SiH2]Cl | 50.6 ± 0.4 | -17.0 ± 0.4 |
| N#C[SiH](Cl)CN.[H][H] | 55.1 ± 0.4 | -5.2 ± 0.4 |
| NC/C=N\[SiH2]Cl | 58.6 ± 0.4 | -22.8 ± 0.4 |